Calculated reactions (electronic energies, gas phase; relative to separate molecules; products apart, ions in contact; closed-shell steps only)

CCC[C:1](O)(NC)[Br:2] → CCC/[C:1](O)=[NH+]\C.[Br-:2] (dissociation): broken C1-Br2; activation energy 4 ± 1 kcal/mol   ΔE -13 ± 1 kcal/mol

CCC[C:1](Br)([OH:2])[NH:3]C → CCC[C:1](Br)=[O:2].C[NH2:3] (loss of methylamine): broken C1-N3, O2-H4; formed N3-H4; activation energy 38 ± 1 kcal/mol   ΔE +10 ± 1 kcal/mol

CN[C:3](O)([CH2:2][CH2:1]C)[Br:4] → CN[C:3](O)([CH2:1]C)[CH2:2][Br:4] (rearrangement): broken C1-C2, C3-Br4; formed C1-C3, C2-Br4; activation energy 65 ± 1 kcal/mol   ΔE +5 ± 1 kcal/mol

CCC[C:1](Br)([OH:2])[NH:3]C → CCC/[C:1](Br)=[N:3]\C.[OH2:2] (loss of water): broken C1-O2, N3-H4; formed O2-H4; activation energy 65 ± 1 kcal/mol   ΔE +17 ± 1 kcal/mol

C[C@@:1]([C@@](O)(Cl)C#N)([NH2:2])[OH:3] → C[C:1](C(O)(Cl)C#N)=[O:3].[NH3:2] (loss of ammonia): broken C1-N2, O3-H4; formed N2-H4; activation energy 38 ± 1 kcal/mol   ΔE +13 ± 1 kcal/mol

C[C@](N)(O)[C@:1](C#N)([OH:2])[Cl:3] → CC(N)(O)[C:1](C#N)=[O:2].[ClH:3] (loss of hydrogen chloride): broken C1-Cl3, O2-H4; formed Cl3-H4; activation energy 45 ± 1 kcal/mol   ΔE +12 ± 1 kcal/mol

C[C@:1](N)([OH:2])[C@:3](O)(Cl)C#[N:4] → C[C:1](N)=[O:2].O[C:3](Cl)=C=[NH:4] (fragmentation): broken C1-C3, O2-H5; formed N4-H5; activation energy 50 ± 1 kcal/mol   ΔE +35 ± 1 kcal/mol

C[C@@:1]([C@@](O)(Cl)C#N)([NH2:2])[OH:3] → C[C:1](C(O)(Cl)C#N)=[NH:2].[OH2:3] (loss of water): broken C1-O3, N2-H4; formed O3-H4; activation energy 60 ± 1 kcal/mol   ΔE +15 ± 1 kcal/mol

C[C@:1](N)([OH:2])[C@:3](O)(Cl)C#N → C[C:1](N)=[O:2].N#C[CH:3](O)Cl (fragmentation): broken C1-C3, O2-H4; formed C3-H4; activation energy 64 ± 1 kcal/mol   ΔE +6 ± 1 kcal/mol

N[C@:2](O)([CH3:1])[C@:3](O)(Cl)C#[N:4] → N[C:2](O)=[CH2:1].O[C:3](Cl)=C=[NH:4] (fragmentation): broken C1-H5, C2-C3; formed N4-H5; activation energy 70 ± 1 kcal/mol   ΔE +59 ± 1 kcal/mol

C1=[C:3]2[SiH2]O[C@@H]([CH:2]=[CH2:1])O[C@H]2[NH:4]1 → C1=[N:4][C@@H]2O[C@H]3O[SiH2][C@@:3]12[C@H:2]3[CH3:1] (rearrangement): broken N4-H5; formed C1-H5, C2-C3; activation energy 35 ± 1 kcal/mol   ΔE -10 ± 1 kcal/mol

C=C[C@@H]1O[SiH2][C:1]2=[CH:2][NH:3][C@@H:4]2O1 → C=CC(O[SiH2][C:1]#[CH:2])O[CH:4]=[NH:3] (rearrangement): broken C1-C4, C2-N3; activation energy 51 ± 1 kcal/mol   ΔE -2 ± 1 kcal/mol

C=C[C@@H]1O[SiH2][C:1]2=[CH:2][NH:3][C@@H:4]2O1 → C=C[C@@H]1O[SiH2][C@@H:1]2[CH2:2][N:3]=[C:4]2O1 (rearrangement): broken N3-H5, C4-H6; formed C1-H6, C2-H5; activation energy 72 ± 1 kcal/mol   ΔE -13 ± 1 kcal/mol

N1[C@@H]2O[C@H]([CH:2]=[CH2:1])O[SiH2:3]C2=[CH:4]1 → N1[C@@H]2O[C@H]3O[SiH:3]=C2[C@@H:4]1[CH2:1][CH2:2]3 (rearrangement): broken Si3-H5; formed C1-C4, C2-H5; activation energy 72 ± 1 kcal/mol   ΔE +27 ± 1 kcal/mol

NCC1=N[CH2:1]C[CH:2]=C1N → NCC1=C(N)[CH2:2]C[CH:1]=N1 ([1,5] hydrogen shift): broken C1-H3; formed C2-H3; activation energy 45 ± 1 kcal/mol   ΔE -2 ± 1 kcal/mol

NCC1=[N:1]C[CH2:2]C=C1N → NCC1=C(N)C=[CH:2]C[NH:1]1 ([1,5] hydrogen shift): broken C2-H3; formed N1-H3; activation energy 51 ± 1 kcal/mol   ΔE +7 ± 1 kcal/mol

NC1=CCC[N:3]=[C:2]1C[NH2:1] → NC1=CCC[NH:3][C:2]12C[NH:1]2 (rearrangement): broken N1-H4; formed N1-C2, N3-H4; activation energy 56 ± 1 kcal/mol   ΔE +15 ± 1 kcal/mol

NCC1=NCC[CH:1]=C1[NH2:2] → NCC1=NCC[CH2:1]C1=[NH:2] ([1,3] hydrogen shift): broken N2-H3; formed C1-H3; activation energy 70 ± 1 kcal/mol   ΔE -2 ± 1 kcal/mol

NCC1=[N:1]C[CH2:2][CH:3]=C1N → NCC1=C(N)[CH2:3][CH:2]2C[N:1]12 (rearrangement): broken C2-H4; formed N1-C2, C3-H4; activation energy 72 ± 1 kcal/mol   ΔE +20 ± 1 kcal/mol

C[Si]1(Cl)C[C:4]1=[CH2:3].N/C([SH:1])=[CH:2]/CF → C[Si@]1(Cl)C[C@H:4]1[CH2:3][C@H:2](CF)C(N)=[S:1] (addition): broken S1-H5; formed C2-C3, H5-C4; activation energy 13 ± 1 kcal/mol   ΔE -47 ± 1 kcal/mol

C[Si]1(Cl)C[C:4]1=[CH2:3].FC/[CH:2]=C(\S)[NH2:1] → C[Si@]1(Cl)C[C@H:4]1[CH2:3][C@H:2](CF)C(S)=[NH:1] (addition): broken N1-H5; formed C2-C3, H5-C4; activation energy 28 ± 1 kcal/mol   ΔE -35 ± 1 kcal/mol

C[C@@H]([Si@@]1(C)CCS[C:2]1=[CH2:1])[NH2:3] → C[C@H]1[Si@@]2(C)CCS[C@@H:2]2[CH2:1][NH:3]1 (rearrangement): broken N3-H4; formed C1-N3, C2-H4; activation energy 72 ± 1 kcal/mol   ΔE +12 ± 1 kcal/mol

C=C1SCC[Si@]1(C)[C@H:1]([CH3:2])[NH2:3] → C=C1SCC[Si]1(C)[CH:1]=[NH:3].[CH4:2] (loss of methane): broken C1-C2, N3-H4; formed C2-H4; activation energy 81 ± 2 kcal/mol   ΔE +19 ± 1 kcal/mol

C#CC[C:1]1(N)S[N:2]1C(C)(C)O → C#CC[C:1](N)=S=[N:2]C(C)(C)O (ring opening): broken C1-N2; activation energy 37 ± 1 kcal/mol   ΔE +11 ± 1 kcal/mol

C#CC[C:1]1([NH2:2])S[N:3]1[C:4](C)(C)[OH:5] → C#CC[C:1]1=[N:3]S1.C[C:4](C)=[O:5].[NH3:2] (fragmentation): broken C1-N2, N3-C4, O5-H6; formed N2-H6; activation energy 41 ± 1 kcal/mol   ΔE +38 ± 1 kcal/mol

C#CC[C:1]1([NH2:2])[S:3][N:4]1C(C)(C)O → C#CC[C:1](=[NH:2])[NH+:4](C(C)(C)O)[S-:3] (rearrangement): broken C1-S3, N2-H5; formed N4-H5; activation energy 42 ± 1 kcal/mol   ΔE +4 ± 1 kcal/mol

CC(C)(O)[N:2]1SC1(N)CC#[CH:1] → CC(C)(O)[N+:2]12SC1(N)C[C-]=[CH:1]2 (ring closure (ring of 5)): formed C1-N2; activation energy 43 ± 1 kcal/mol   ΔE +42 ± 1 kcal/mol

C#CC[C:1]1([NH2:2])[S:3][N:4]1C(C)(C)O → C#CC/[C:1]([S:3][NH2:2])=[N:4]/C(C)(C)O (rearrangement): broken C1-N2, S3-N4; formed N2-S3; activation energy 78 ± 2 kcal/mol   ΔE -5 ± 1 kcal/mol

CC/C([CH3:1])=[N:2]\C(C)C → CCC(=[CH2:1])[NH:2]C(C)C ([1,3] hydrogen shift): broken C1-H3; formed N2-H3; activation energy 64 ± 1 kcal/mol   ΔE +3 ± 1 kcal/mol

C=C1C[C@@H](C)[S:1][C@@:2]1(NC)[OH:3] → C=C(CC(C)[SH:1])[C:2](NC)=[O:3] (rearrangement): broken S1-C2, O3-H4; formed S1-H4; activation energy 25 ± 1 kcal/mol   ΔE -11 ± 1 kcal/mol

C=C1C[C@@H](C)S[C@:1]1([OH:2])[NH:3]C → C=C1CC(C)S[C:1]1=[O:2].C[NH2:3] (loss of methylamine): broken C1-N3, O2-H4; formed N3-H4; activation energy 35 ± 1 kcal/mol   ΔE +2 ± 1 kcal/mol

CN[C@:4]1(O)C(=[CH2:1])C[C@@H:2](C)[S:3]1 → CN/[C:4](O)=C(/C[C:2](C)=[S:3])[CH3:1] (rearrangement): broken C2-H5, S3-C4; formed C1-H5; activation energy 66 ± 1 kcal/mol   ΔE +8 ± 1 kcal/mol

ClC#C[CH:1]1[O:2][CH2:3][S:4]1 → ClC#C[CH:1]=[O:2].[CH2:3]=[S:4] (retro-[2+2] cycloaddition): broken C1-S4, O2-C3; activation energy 34 ± 2 kcal/mol   ΔE +8 ± 1 kcal/mol

ClC#C[CH:1]1[O:2][CH2:3][S:4]1 → ClC#C[CH:1]=[S:4].[O:2]=[CH2:3] (retro-[2+2] cycloaddition): broken C1-O2, C3-S4; activation energy 40 ± 1 kcal/mol   ΔE +7 ± 1 kcal/mol

Cl[C:1]#C[CH:2]1O[CH2:3][S:4]1 → Cl[CH:1]=C=[CH:2]O[CH:3]=[S:4] (rearrangement): broken C2-S4, C3-H5; formed C1-H5; activation energy 55 ± 1 kcal/mol   ΔE -19 ± 1 kcal/mol

O/C(=C\F)[C:1]1([SH:2])C[S:3]1 → O/C(=C\F)[C:1](C[SH:3])=[S:2] (rearrangement): broken C1-S3, S2-H4; formed S3-H4; activation energy 30 ± 1 kcal/mol   ΔE -7 ± 1 kcal/mol

O/C(=[CH:1]\F)[C:2]1(S)C[S:3]1 → OC1=[C:2](S)C[S:3][CH:1]1F ([1,3] shift of a group): broken C2-S3; formed C1-S3; activation energy 35 ± 2 kcal/mol   ΔE -24 ± 1 kcal/mol

F/[CH:2]=C(\[OH:1])[C:3]1([SH:4])C[S:5]1 → F[CH2:2]C(=[O:1])[C:3](C[SH:5])=[S:4] (rearrangement): broken O1-H6, C3-S5, S4-H7; formed C2-H7, S5-H6; activation energy 37 ± 1 kcal/mol   ΔE -10 ± 1 kcal/mol

O/C(=[CH:1]\F)[C:2]1(S)[CH2:3][S:4]1 → O/C([CH2:1]F)=[C:2](\S)[CH:3]=[S:4] (rearrangement): broken C2-S4, C3-H5; formed C1-H5; activation energy 56 ± 2 kcal/mol   ΔE -9 ± 1 kcal/mol

CC1=C(C=N)/[C:1](=C(\C)N)[CH:2]1O → CC(N)=[C:1]=C(C=N)/C(C)=[CH:2]/O (ring opening): broken C1-C2; activation energy 37 ± 1 kcal/mol   ΔE +7 ± 1 kcal/mol

C/C(=C1\C(C=N)=[C:2](C)C1[OH:3])[NH2:1] → CC(C1=C(C=N)[C@H:2](C)[C@H]1[OH:3])=[NH:1] (rearrangement): broken N1-H4, O3-H5; formed C2-H5, O3-H4; activation energy 61 ± 1 kcal/mol   ΔE -4 ± 1 kcal/mol

CC1=C(C=N)/C(=[C:1](\C)N)[CH:2]1[OH:3] → CC1=C(C=N)C([C:1](C)(N)[OH:3])=[CH:2]1 ([1,3] shift of a group): broken C2-O3; formed C1-O3; activation energy 73 ± 2 kcal/mol   ΔE +27 ± 1 kcal/mol